Computed reactions and their energies (gas phase, electronic energies; reactants and products apart; closed-shell steps only)

reaction, reaction energy (kcal/mol)
CC[Si@H](C)[C@@]1(C(F)=S)C[C@@H]1C -> C=CC/C(=C(/F)S)[SiH](C)CC | 5.3 ± 0.8
CC[Si@H](C)[C@@]1(C(F)=S)C[C@@H]1C -> CC1CC1=C=S.CC[SiH](C)F | -3.9 ± 0.8
CC[Si@H](C)[C@@]1(C(F)=S)C[C@@H]1C -> C=CC/C(=C(\F)S)[SiH](C)CC | 7.0 ± 0.8
CC[Si@H](C)[C@@]1(C(F)=S)C[C@@H]1C -> C=[SiH]CC.C[C@H]1C[C@H]1C(F)=S | 54.3 ± 0.8
O[SiH]1CC1 -> CC[SiH]=O | -1.8 ± 0.3
O[SiH]1CC1 -> C=[Si](C)O | -4.0 ± 0.3
O[SiH]1CC1 -> O=[Si]1CC1.[H][H] | 50.9 ± 0.3
C/N=C/CC=S.S=C=C1C=CC1 -> C/N=C(/CC=S)C1C=C(C=S)C1 | -31.7 ± 0.9